Calculated relative energies of isomers, kcal/mol (gas phase, no zero-point energy; best shapes found)

O=C/N=C1\C=NCN1 < C=NC1=NCNC1=O < C1N=C2OCN=C2N1 < C1N=C2NCOC2=N1 < C=NC1=[NH+]CN=C1[O-]
0.0, 1.1 ± 0.6, 7.1 ± 0.6, 12.1 ± 0.6, 26.6 ± 0.6

C=C=C=C(C=S)OC < CC#CC(=C=S)OC < C=C=C1C(S)=C1OC
0.0, 2.7 ± 0.6, 33.4 ± 0.6

C[C@@]12CC[C@@H](CS1)C2 < CC1(C)CCC=CS1 < C=C1CCC(C)(C)S1 < CC(C)=CCCC=S < C=C(C)CCCC=S
0.0, 9.1 ± 0.6, 10.1 ± 0.6, 30.8 ± 0.6, 32.3 ± 0.6

CC1=C/C(=N\O)N=C1 < CC1=CN=C(N=O)C1 < CC1=CC(N=O)N=C1 < CC1C=NC(N=O)=C1 < C=C1C=NC(N=O)C1
0.0, 18.1 ± 2.1, 21.3 ± 2.1, 22.5 ± 2.1, 23.2 ± 2.1

C=C(C)/C(C)=[NH+]/C[BH2-]Cl < C/C(CCl)=C(\C)[NH+]1[BH2-]C1 < BC/N=C(\C)C(C)CCl
0.0, 14.3 ± 0.7, 19.6 ± 0.7

C/C=C(\C=C=S)CCC=O < C=COC(=S)C1C/C1=C/C < C=CO[C@@]1(S)[C@H]2C[C@]21C=C < C=CO[C@@H]1S[C@H](C)C2=C[C@H]21
0.0, 20.9 ± 0.7, 41.6 ± 0.7, 42.8 ± 0.7